Computed activation energies (gas phase, electronic energies; relative to separate molecules; closed-shell steps only; from a machine-learned potential, ±0.8 kcal/mol)

C=C[B-]1(C)[NH2+]O1.NCON(O)O

| product | barrier (kcal/mol) |
|---|---|
| CC(NCON(O)O)[B-]1(C)[NH2+]O1 | 66 |